Substituent effects on [R]COC(C)=O with phosphaethene, computed (electronic energies, gas phase; reactants and products apart; lowest routes found; ±3 kJ/mol)

R = silyl: C=P.CC(=O)OC[SiH3] → C=POC[SiH3].CC=O

| R | barrier (kJ/mol) | reaction energy (kJ/mol) |
|---|---|---|
| isopropyl | 216 | 11 |
| silyl | 217 | 13 |
| methyl | 218 | 5 |
| cyclobutyl | 218 | 10 |
| propargyl | 218 | 11 |
| H | 220 | 14 |
| 2-thienyl | 221 | 15 |
| hydroxymethyl | 230 | 4 |